Retro-[2+2] cycloaddition, calculated (gas phase, no zero-point energy; closed-shell steps only)

(barrier; kJ/mol)
- C1COC2(C1)ONS2 → N=S.O=C1CCCO1: 91 ± 2
- CN(C)[SiH2][C@@H]1OC(=O)[C@@H]1Br → CN(C)[SiH2]/C=C\Br.O=C=O: 161 ± 3
- CC1=C(OP)C(=S)O1 → CC#COP.O=C=S: 163 ± 3
- C/N=C(/O)N1C=NC1(N)CF → C#N.C/N=C(O)\N=C(\N)CF: 191 ± 3
- N=CNC(=O)C1CCC1=O → C=C.N=CNC(=O)C=C=O: 198 ± 3
- CCC(=O)[C@@]1(C)CN(S)[C@H]1C → C/C=N/S.C=C(C)C(=O)CC: 225 ± 9
- C=NC1(O)CCP1 → C=C.C=NC(O)=P: 228 ± 9
- C=C=C(CC)C1CCN1 → C=C=C(C=C)CC.C=N: 248 ± 9
- C=C=C(CC)C1CCN1 → C=C.C=C=C(C=N)CC: 256 ± 9
- C[C@H]1[C@@H](PN)C[C@@H]1C → C/C=C\PN.C=CC: 273 ± 9
- N=NCC1CCO1 → C=CCN=N.C=O: 280 ± 2
- O=C(O)CCC1CCC1 → C=C.C=CCCC(=O)O: 282 ± 8